Calculated barriers (electronic energies, gas phase; relative to separate molecules; machine-learned potential, ±0.6 kcal/mol)

reactant: CNC[C:1]1=N[CH2:2]1.Clc1nnn[nH:3]1
product: CNC/[C:1](=N/[CH3:2])[n:3]1nnnc1Cl
bonds: broken C1-C2, N3-H4; formed C1-N3, C2-H4
barrier: 36.8 kcal/mol


reactant: C1C[CH:2]=[C:3]2SC12.S/C=C\C[SH:1]
product: S/C=C\C[S:1][C@:3]12S[C@H]1CC[CH2:2]2
bonds: broken S1-H4; formed S1-C3, H4-C2
barrier: 30.9 kcal/mol


reactant: C1=N[CH:2]([CH2:3][OH:4])C(=[CH2:1])NC1
product: C1=N[CH:2]=C([CH3:1])NC1.[CH2:3]=[O:4]
bonds: broken C2-C3, O4-H5; formed C1-H5
barrier: 33.9 kcal/mol

reactant: C=C1NC[CH:1]=N[CH:2]1[CH2:3][OH:4]
product: C=C1NC[CH2:1]N=[CH:2]1.[CH2:3]=[O:4]
bonds: broken C2-C3, O4-H5; formed C1-H5
barrier: 50.4 kcal/mol

reactant: OCC1N=CC[NH:2]C1=[CH2:1]
product: OCC1N=CC[N:2]=C1[CH3:1]
bonds: broken N2-H3; formed C1-H3
barrier: 59.0 kcal/mol

reactant: C=C1NCC=N[CH:1]1[CH2:2][OH:3]
product: C=C1NCC=N[C:1]1=[CH2:2].[OH2:3]
bonds: broken C1-H4, C2-O3; formed O3-H4
barrier: 66.1 kcal/mol